Lowest calculated barriers found (gas phase, electronic energies; products apart; ±0.5 kcal/mol)

Reactions of C1=C2ONCC12
* C=N.O=C1C=C1, ΔE -42 kcal/mol   Ea = 7 kcal/mol